Isomers, calculated energies in kcal/mol (electronic energies, gas phase; best shapes found)

| isomer | energy |
|---|---|
| CC1=CC(C)=PC(C)C1 | 0 |
| CC1=C[C@@]2(C)C[C@H](C)P12 | 19 ± 1 |
| C=C(C)P1C(C)=CC1C | 21 ± 1 |

| isomer | energy |
|---|---|
| C=NC(C)(NO)C(C)=O | 0 |
| C=C(O)ON/C(C)=N/C | 6 ± 1 |
| C=N[C@@]1(C)NO[C@]1(C)O | 10 ± 1 |

| isomer | energy |
|---|---|
| O=c1[nH]cnsc1=O | 0 |
| [O-]C1=C=[NH+]C(N=S)O1 | 78 ± 2 |
| N=C(C#[O+])O/C=N/[S-] | 86 ± 2 |
| O=C=C1NC(N=S)O1 | 105 ± 2 |

| isomer | energy |
|---|---|
| O=C1CO/C1=C(/S)Cl | 0 |
| O=C1CO[C@@]12S[C@@H]2Cl | 3 ± 1 |
| OC1=C(C(=S)Cl)OC1 | 6 ± 1 |
| OC1=CO/C1=C(/S)Cl | 25 ± 1 |
| O=C1COC1(Cl)[C]S | 46 ± 1 |